Calculated reaction energies (gas phase, no zero-point energy; products apart; closed-shell steps only)

**CON1CC=CCC1**
→ C1=CCCN=C1.CO: ΔE -19 ± 1 kcal/mol
→ CC1CC[N+]2([O-])CC12: ΔE 18 ± 1 kcal/mol
**CN1CSC(Cl)SC1=C=N**
→ [CH2-][N+]1=C(C=N)SC(Cl)SC1: ΔE 11 ± 1 kcal/mol
→ CN1CS[C@@H](Cl)S[C@]12C=N2: ΔE 11 ± 1 kcal/mol
→ CN(C#CN)CSC(=S)Cl: ΔE 18 ± 1 kcal/mol
→ C[N+]1=CSC(Cl)S/C1=C\[NH-]: ΔE 4 ± 1 kcal/mol
**CSC(C)(C)C(N)=S**
→ CSC(C)(C)C(=N)S: ΔE 11 ± 1 kcal/mol
→ C=S.CC(C)=C(N)S: ΔE 44 ± 1 kcal/mol
→ CC1(C)SCC1(N)S: ΔE 16 ± 1 kcal/mol
→ CSC(C)C.N=C=S: ΔE 19 ± 1 kcal/mol
→ CSCC(C)C(N)=S: ΔE 3 ± 1 kcal/mol
**C=C=C1OC=CNC1O**
→ C=C=C(C=O)O/C=C\N: ΔE 8 ± 1 kcal/mol
→ C=C=C(C=O)OCC=N: ΔE 7 ± 1 kcal/mol
→ C=C=C1C=NC=CO1.O: ΔE 8 ± 1 kcal/mol
→ C=C1/C(=C\O)OC1C=N: ΔE 4 ± 1 kcal/mol
→ C#CC1=CNC=CO1.O: ΔE 17 ± 1 kcal/mol
→ C=C[C@@]12OC=CN1[C@H]2O: ΔE 1 ± 1 kcal/mol
**CCC(C#CC(=O)OP)C=O**
→ CCC(C=O)C=C=C=O.O=P: ΔE 31 ± 1 kcal/mol
→ C=C.O=CC=C=CC(=O)OP: ΔE 19 ± 1 kcal/mol
→ CC[C@@H](C#C[C@]1(O)OP1)C=O: ΔE 25 ± 1 kcal/mol
→ CCC1=C=C(C(=O)OP)OC1: ΔE 35 ± 1 kcal/mol
→ CCC(=C=C=C(O)OP)C=O: ΔE 24 ± 1 kcal/mol
**C[C@@](Cl)(CCON)[C@@]1(N)CN1**
→ CC(Cl)(CCON)C(=N)CN: ΔE -12 ± 1 kcal/mol
→ C/C(=C/CON)C1(N)CN1.Cl: ΔE 22 ± 1 kcal/mol
→ CC(Cl)(CCON)C1=NC1.N: ΔE 25 ± 1 kcal/mol
→ C[C@@](Cl)(CCON)[C@@]1([NH3+])[CH-]N1: ΔE 71 ± 1 kcal/mol
→ C[C@@](Cl)(CC=O)[C@@]1(N)CN1.N: ΔE -32 ± 1 kcal/mol
**CCCCCCC=N**
→ C=CCCC.C=CN: ΔE 26 ± 1 kcal/mol
→ C=CCCCC.C=N: ΔE 29 ± 1 kcal/mol
→ C=C.CCCCC=N: ΔE 25 ± 1 kcal/mol
→ C#N.CCCCCC: ΔE 8 ± 1 kcal/mol
**N#CC(=O)C1(CN)CC1**
→ C=N.N#CC(O)=C1CC1: ΔE 43 ± 1 kcal/mol
→ N#CC1=C(CN)CCO1: ΔE -7 ± 1 kcal/mol
→ N=C1NCC2(CC2)C1=O: ΔE -12 ± 1 kcal/mol
→ C=C/C(CN)=C(\O)C#N: ΔE 0 ± 1 kcal/mol
→ CC/C(=C/N)C(=O)C#N: ΔE -21 ± 1 kcal/mol
→ N#CC=O.NC=C1CC1: ΔE 43 ± 1 kcal/mol
→ OC1=C=NNCC12CC2: ΔE 66 ± 1 kcal/mol
**S=NC1N=CCCO1**
→ O=CC/C=N\C=N/S: ΔE -14 ± 2 kcal/mol
→ S=[NH+]C1[N-]C=CCO1: ΔE 14 ± 2 kcal/mol
→ C1=N\C=N\SOCC/1: ΔE 11 ± 2 kcal/mol
→ [S-]/[NH+]=C1\N=CCCO1: ΔE -15 ± 2 kcal/mol
→ S/N=C1\N=CCCO1: ΔE -24 ± 2 kcal/mol
**CPC1(N)NCO1**
→ C=O.CPC(=N)N: ΔE -2 ± 1 kcal/mol
→ C=N.CPC(N)=O: ΔE -12 ± 1 kcal/mol
**C#COC1=C(S)CC1CC**
→ C#CO/C(=C\CC)C(=C)S: ΔE -5 ± 1 kcal/mol
**C[C@@H]1C(=O)O[C@H]1CCCl**
→ C/C=C/CCCl.O=C=O: ΔE -10 ± 1 kcal/mol
→ C=C[C@@H]1OC(=O)[C@H]1C.Cl: ΔE 20 ± 1 kcal/mol
→ CC(=C=O)C(O)CCCl: ΔE 20 ± 1 kcal/mol
→ CC1=C(O)OC1CCCl: ΔE 33 ± 1 kcal/mol